Loss of ammonia: 6 computed examples (gas phase, no zero-point energy; products apart; closed-shell steps only; ±0.03 eV)

barrier, reaction energy in eV
- C=C(S)OCN(N)C(C)P → C=C(S)OC/N=C(/C)P.N: 3.02, -0.48
- C=CO[C@H](Br)[C@](C)(N)CC → C=COC(Br)/C(C)=C/C.N: 3.34, 0.75
- C[C@H](N)C[C@@](C)(N)F → C/C=C/C(C)(N)F.N: 2.94, 0.93
- CCCC(N)(S)N(C)C → CCCC(=S)N(C)C.N: 1.49, -0.11
- C=CCOC(C)(N)N → C=CCOC(C)=N.N: 2.40, 0.22
- C=CCOC(C)(N)N → C=CCOC(=C)N.N: 3.14, 0.76